Calculated barriers (gas phase, no zero-point energy; relative to separate molecules; machine-learned potential)

C=N/C(C(=O)O)=C(/N)COC

| product | barrier (kcal/mol) |
|---|---|
| C=[NH+]C(/C(N)=C/OC)=C(\[O-])O | 43.6 ± 0.8 |

C[C@H](C1=CCC1)[C@@H](N)F

| product | barrier (kcal/mol) |
|---|---|
| C=CC(=C)[C@@H](C)[C@@H](N)F | 37.7 ± 0.7 |
| CC(C=N)C1=CCC1.F | 44.4 ± 0.7 |
| C/C(=C\F)C1=CCC1.N | 75.9 ± 0.7 |
| CCC=C=C(C)C(N)F | 82.7 ± 2.1 |
| CCC1=CCC1.N=CF | 107.5 ± 0.6 |

C/C(Cl)=C/CCO

| product | barrier (kcal/mol) |
|---|---|
| C=CC(C)Cl.C=O | 50.5 ± 0.5 |
| CC1(Cl)CCCO1 | 74.3 ± 0.5 |
| C[C@H](Cl)[C@H]1CCO1 | 76.5 ± 0.5 |

BrC#CC1CC1.OC1NCSN1

| product | barrier (kcal/mol) |
|---|---|
| O=CNCSN/C(Br)=C\C1CC1 | 42.4 ± 0.8 |
| Br/C=C(/OC1NCSN1)C1CC1 | 43.1 ± 0.8 |

CCB(NC)[C@H]1CN[C@@H]1F

| product | barrier (kcal/mol) |
|---|---|
| CCB(NC)C1C=NC1.F | 44.1 ± 0.7 |
| CCB(NC)N1C=CC1.F | 52.5 ± 0.7 |
| C=N.CCB(/C=C/F)NC | 70.2 ± 2.1 |

CC(F)/C(O)=C/C#CBr

| product | barrier (kcal/mol) |
|---|---|
| CC(F)C(=O)C=C=CBr | 35.1 ± 0.8 |
| C=C/C(O)=C/C#CBr.F | 65.7 ± 0.6 |

C=CC(N)(Cl)CBr

| product | barrier (kcal/mol) |
|---|---|
| C=CC(=N)CBr.Cl | 28.8 ± 0.5 |
| N[C@]1(CBr)C[C@H]1Cl | 43.1 ± 0.6 |
| C=C/C(N)=C/Br.Cl | 69.7 ± 0.5 |
| C[C@H]1N[C@@]1(Cl)CBr | 81.2 ± 0.5 |

C/C(=C\C=[OH+])CCO

| product | barrier (kcal/mol) |
|---|---|
| C=C(/C=C/O)CC[OH2+] | 23.2 ± 0.3 |
| C=C/C(C)=C/C=[OH+].O | 39.0 ± 0.3 |
| C=C(C)/C=C/[OH2+].C=O | 45.6 ± 0.3 |
| C=O.CC(C)=CC=[OH+] | 139.6 ± 0.3 |